Calculated relative energies of isomers, kJ/mol (electronic energies, gas phase; best shapes found; from a machine-learned potential, ±3 kJ/mol)

isomer,energy
C[C@H]1C[C@H](N)C(N=O)=C1CF,0
CC(CC=N)C(=C=NO)CF,62
CC(/C=C/N)C(=C=NO)CF,74